Calculated reactions (gas phase, electronic energies; relative to separate molecules)

**C#[N+][O-].NCc1ccco1**

| product | barrier (kJ/mol) | kind |
|---|---|---|
| NC[C@]12OC=C[C@H]1C=NO2 | 77 ± 3 | [3+2] cycloaddition |
| NCc1occc1/C=N\O | 95 ± 3 | addition |

**C=CC=C.CC(=O)O/C=C/C=O**

| product | barrier (kJ/mol) | kind |
|---|---|---|
| CC(=O)O[C@H]1CC=CC[C@@H]1C=O | 109 ± 2 | [4+2] cycloaddition |
| C=C[C@H]1COC=C[C@@H]1OC(C)=O | 125 ± 2 | [4+2] cycloaddition |
| CC(=O)O/C=C/C1CC=CCO1 | 138 ± 2 | [4+2] cycloaddition |
| C/C=C\CC(=O)/C=C/OC(C)=O | 192 ± 2 | addition |
| C=C=CCC(C)(O)O/C=C/C=O | 228 ± 2 | addition |

**C=CO.O=C/C=C/c1ccncc1**

| product | barrier (kJ/mol) | kind |
|---|---|---|
| O[C@H]1COC=C[C@H]1c1ccncc1 | 121 ± 4 | [4+2] cycloaddition |
| O=CC(/C=C\O)/C=C1/C=CN=CC1 | 196 ± 4 | addition |

**CC(C)=C(C)CC(N)N**

| product | barrier (kJ/mol) | kind |
|---|---|---|
| C=C(C)C(C)C.N=CN | 209 ± 3 |  |
| CC(C)=C(C)CC=N.N | 242 ± 3 | loss of ammonia |
| C[C@H]1C[C@@H](N)NC1(C)C | 340 ± 9 |  |